Computed reactions, easiest found (gas phase, no zero-point energy; products apart; closed-shell steps only; from a machine-learned potential)

product, barrier, reaction energy (kcal/mol)

OCCC/C=N/O
ONC1CCCO1	53 ± 1	0 ± 1
[O-]/[NH+]=C/CCCO	58 ± 1	11 ± 1  ([1,2] hydrogen shift)
N#CCCCO.O	61 ± 1	-33 ± 1  (loss of water)
OCC/C=C/NO	69 ± 1	14 ± 1  ([1,3] hydrogen shift)
O=NCCCCO	78 ± 1	16 ± 1  ([1,3] hydrogen shift)


C=CC/C(CCC)=N\O
CCCC1=NOC(C)C1	52 ± 1	-15 ± 1
C=CC/C(CCC)=[NH+]\[O-]	55 ± 1	10 ± 1  ([1,2] hydrogen shift)


O/N=C/Cc1ccco1
N#CCc1ccco1.O	62 ± 1	-31 ± 1  (loss of water)
O=N[C@H]1C[C@@]12CC=CO2	69 ± 1	40 ± 1
[H][H].[O-][N+]#CCc1ccco1	71 ± 1	44 ± 1  (loss of hydrogen)
O=NCCc1ccco1	77 ± 1	15 ± 1  ([1,3] hydrogen shift)
O/C=C\C=C=C/C=N/O	83 ± 1	32 ± 1


CSC/C(=N/O)C1CC1
C=C(NO)C1CC1.C=S	49 ± 1	40 ± 1
CC/C=C(\CSC)N=O	53 ± 1	6 ± 1
C1N=C(C2CC2)CS1.O	65 ± 2	-31 ± 1  (loss of water)
CSCC(N=O)C1CC1	86 ± 1	19 ± 1  ([1,3] hydrogen shift)


C/C(=N\O)[Si](C)(C)C
CC#N.C[Si](C)(C)O	35 ± 1	-56 ± 1
C/C(=[NH+]\[O-])[Si](C)(C)C	54 ± 1	8 ± 1  ([1,2] hydrogen shift)
C.C[Si](C)(C)C#[N+][O-]	69 ± 1	14 ± 1  (loss of methane)


O/N=C(\CS)Oc1ccccc1
C=C(N=O)Oc1ccccc1.S	57 ± 1	37 ± 1  (loss of hydrogen sulfide)
O/N=C1\CS[C@H]2C=CC=C[C@@H]2O1	75 ± 2	20 ± 1
[O-][N+]1=C(CS)OC12C=CC=CC2	81 ± 1	45 ± 1


COC/C(CCCl)=N\O
C=C(CCCl)N=O.CO	48 ± 1	29 ± 1  (loss of methanol)
COC/C(CCCl)=[NH+]\[O-]	56 ± 1	10 ± 1  ([1,2] hydrogen shift)
C=C(CCCl)NO.C=O	63 ± 1	22 ± 1  (loss of formaldehyde)
C=C/C(COC)=N/O.Cl	65 ± 1	19 ± 1  (loss of hydrogen chloride)
COC/C(=C\CCl)NO	68 ± 1	13 ± 1  ([1,3] hydrogen shift)
COCC(CCCl)N=O	81 ± 1	17 ± 1  ([1,3] hydrogen shift)


CC(C)(C)C/C=N\O
CC(C)(C)C/C=[NH+]\[O-]	55 ± 1	10 ± 1  ([1,2] hydrogen shift)
C=C(C)C.C=CNO	69 ± 1	37 ± 1
C=CN=O.CC(C)C	78 ± 2	39 ± 2
CC(C)(C)CCN=O	81 ± 1	16 ± 1  ([1,3] hydrogen shift)
C#[N+][O-].CC(C)(C)C	81 ± 1	33 ± 1
CC(C)(C)CC(=N)O	87 ± 1	-41 ± 1